Calculated reactions and barriers (gas phase, no zero-point energy; products apart; machine-learned potential, ±0.6 kcal/mol)

reactant: CC1(N)C[SiH2][NH:1]C1=[S:2]
product: CC1(N)C[SiH2][N:1]=C1[SH:2]
bonds: broken N1–H3; formed S2–H3
barrier: 42.9 kcal/mol
reaction energy: 14.6 kcal/mol

reactant: C[C:1]1([NH2:2])C(=S)N[SiH2:4][CH2:3]1
product: C[C:1](C(=S)N[SiH2:4][NH2:2])=[CH2:3]
bonds: broken C1–N2, C3–Si4; formed N2–Si4
barrier: 49.4 kcal/mol
reaction energy: -6.0 kcal/mol

reactant: C[C:1]1([NH2:2])C(=S)N[SiH2][CH2:3]1
product: C[C:1]1=[CH:3][SiH2]NC1=S.[NH3:2]
bonds: broken C1–N2, C3–H4; formed N2–H4
barrier: 57.1 kcal/mol
reaction energy: 12.4 kcal/mol

reactant: CC1([NH2:1])C[SiH2]N[C:2]1=[S:3]
product: C[C@]12C[SiH2]N[C@@:2]1([SH:3])[NH:1]2
bonds: broken N1–H4; formed N1–C2, S3–H4
barrier: 60.6 kcal/mol
reaction energy: 31.6 kcal/mol

reactant: CC1(N)C[SiH2:1]N[C:2]1=S
product: C[C@]1(N)C[SiH:1]=[NH+][C@@H:2]1[S-]
bonds: broken Si1–H3; formed C2–H3
barrier: 74.5 kcal/mol
reaction energy: 61.2 kcal/mol

reactant: C[C:1]1([NH2:2])C(=S)N[SiH2][CH2:3]1
product: C[C:1](C(=S)N[SiH2][CH3:3])=[NH:2]
bonds: broken C1–C3, N2–H4; formed C3–H4
barrier: 74.6 kcal/mol
reaction energy: 4.9 kcal/mol